Calculated reactions (gas phase, electronic energies; relative to separate molecules; closed-shell steps only)

C=C(C)C(=C)[SiH2]CC
* CC[SiH2]C1=C(C)CC1, Ea = 42.4 ± 0.6 kcal/mol  (ring closure (ring of 4))
* CC[SiH]1CC1=C(C)C, Ea = 59.5 ± 2.1 kcal/mol
* CC(C)=C1CCC[SiH2]1, Ea = 69.3 ± 2.1 kcal/mol

CC1COC(Cl)=CN1
* C=CC.N=CC(=O)Cl, Ea = 49.9 ± 0.6 kcal/mol  (retro-[4+2] cycloaddition)
* C=CCO/C(Cl)=C\N, Ea = 77.0 ± 0.6 kcal/mol
* C/C=N/C=C(/Cl)OC, Ea = 105.3 ± 0.6 kcal/mol
* C/C=N\C=C(\Cl)OC, Ea = 107.7 ± 0.6 kcal/mol

CC(O)(F)N(F)CN
* CC(=O)N(F)CN.F, Ea = 30.1 ± 0.6 kcal/mol  (loss of hydrogen fluoride)
* CC([O-])(F)NC=[NH2+].F, Ea = 39.4 ± 0.6 kcal/mol  (loss of hydrogen fluoride)
* CC(=O)F.NCNF, Ea = 39.6 ± 0.6 kcal/mol
* CC(O)(F)/N=C\N.F, Ea = 42.3 ± 0.7 kcal/mol  (loss of hydrogen fluoride)
* CC(O)(F)/N=C/N.F, Ea = 43.5 ± 0.6 kcal/mol  (loss of hydrogen fluoride)
* C=N.CC(O)(F)NF, Ea = 60.1 ± 0.6 kcal/mol

C1=C(N2OO2)C1.C=C1OCS1
* [O-]O/N=C1\CC1CC1=[S+]CO1, Ea = 13.4 ± 2.1 kcal/mol

CCC(C)[SiH2]C
* C.C/C=C/[SiH2]C, Ea = 89.6 ± 2.0 kcal/mol  (loss of methane)
* C.C=C(C)[SiH2]C, Ea = 93.1 ± 2.0 kcal/mol  (loss of methane)
* C.CC1CC[SiH2]1, Ea = 93.3 ± 0.4 kcal/mol  (loss of methane)
* C=[SiH2].CCCC, Ea = 97.2 ± 0.5 kcal/mol
* CCC[SiH](C)C, Ea = 104.3 ± 2.0 kcal/mol
* CC[SiH](C)CC, Ea = 107.5 ± 2.0 kcal/mol
* C=C.CC[SiH2]C, Ea = 110.4 ± 0.5 kcal/mol  (loss of ethylene)

C[C@H](O)[C@@]1(C)C(=O)[C@H]1N
* C/C(=C(/[O-])C=[NH2+])C(C)O, Ea = 5.3 ± 0.6 kcal/mol  (ring opening)
* C/C(=C/N)C(C)O.[C-]#[O+], Ea = 42.2 ± 2.1 kcal/mol  (retro-[2+1] cycloaddition)
* CC1=C(O)C1N.CC=O, Ea = 45.8 ± 0.6 kcal/mol  (loss of acetaldehyde)

CC(C)N1OCCC1C
* CC(C)=NC(C)CCO, Ea = 58.8 ± 0.6 kcal/mol

C/C=C/CC(C)(F)[SiH2]S
* CC[C@H]1C[C@@](C)(F)[SiH2]S1, Ea = 47.6 ± 0.6 kcal/mol
* CC[C@H]1C[C@](C)(F)[SiH2]S1, Ea = 48.0 ± 0.6 kcal/mol
* C[C@H]1CC[C@@](C)(F)[SiH2]S1, Ea = 50.9 ± 0.6 kcal/mol
* C=C(F)[SiH2]S.C=CCC, Ea = 62.2 ± 0.7 kcal/mol